Loss of methanol, calculated (electronic energies, gas phase; products apart; closed-shell steps only; ±0.02 eV)

(barrier, reaction energy; eV)
- COC(C)(O)ON=S → CC(=O)ON=S.CO: 1.92, 0.41
- CNC(OC)SC → C/N=C/SC.CO: 2.48, 0.39
- COC(C)CC1CCC1 → C/C=C/C1CCC1.CO: 3.11, 0.73
- C#CC/C(OC)=C(/O)Cl → C#CC=C=C(O)Cl.CO: 3.20, 1.45
- CO[C@@](C)(F)[C@H](C)C(Cl)Cl → C=C(F)C(C)C(Cl)Cl.CO: 3.29, 1.08
- C=C(OC)OCCOC → C#COCCOC.CO: 3.68, 1.97